Loss of hydrogen cyanide, calculated barrier and reaction energy (gas phase, electronic energies; products apart; closed-shell steps only; machine-learned potential)

(barrier, reaction energy; kcal/mol)
- COC(C=N)OCCl → C#N.COCOCCl: 102 ± 2, 8 ± 1
- CC(C=N)P(C)C(Cl)Cl → C#N.CCP(C)C(Cl)Cl: 99 ± 1, 9 ± 1
- C=NS/C(=C/NC)NC → C#N.CNCC(=S)NC: 32 ± 1, -20 ± 1
- CN(CO)C(C)(O)C#N → C#N.CC(=O)N(C)CO: 35 ± 1, -2 ± 1
- CC(=N)C(=C=C(C)N=O)C=N → C#N.CC(=N)C=C=C(C)N=O: 98 ± 1, 10 ± 1
- C=NC(C)(C#CCl)C(=C)[SiH3] → C#N.C/C([SiH3])=C(\C)C#CCl: 43 ± 1, -1 ± 1
- C=NC(C)(C#CCl)C(=C)[SiH3] → C#N.C=C([SiH3])C(C)=C=CCl: 40 ± 1, -8 ± 1
- C=C=NCON=C → C#N.C=C=NCO: 56 ± 1, -24 ± 1
- C=C(O)C#N → C#CO.C#N: 102 ± 2, 51 ± 1
- C=NP/C(=C\C)OC → C#N.CCC(=P)OC: 47 ± 1, 3 ± 1
- C=NOC1CSN=N1 → C#N.OC1CSN=N1: 56 ± 1, -26 ± 1